Calculated start, saddle point and product (gas phase, electronic energies; machine-learned potential, ±2 kJ/mol)

CCO[C@H](N)[C@H](C)F → CC(F)C=N.CCO (loss of ethanol)

20
reactant, positions in Å
C 2.089 0.612 1.202
C 2.011 -0.586 0.275
O 1.063 -0.440 -0.767
C -0.297 -0.562 -0.360
N -1.023 -1.476 -1.189
C -0.977 0.801 -0.401
C -2.342 0.811 0.236
F -1.106 1.171 -1.740
H 1.166 0.745 1.766
H 2.279 1.520 0.631
H 2.899 0.476 1.919
H 2.967 -0.732 -0.225
H 1.792 -1.495 0.848
H -0.324 -0.929 0.672
H -0.563 -2.375 -1.193
H -1.025 -1.129 -2.139
H -0.316 1.537 0.057
H -2.982 0.075 -0.242
H -2.789 1.799 0.143
H -2.259 0.569 1.295

20
transition state, 234 kJ/mol above the reactant
C 2.394 0.408 1.069
C 2.065 -0.822 0.250
O 1.108 -0.509 -0.747
C -0.670 -0.539 -0.272
N -0.899 -1.516 -1.163
C -1.240 0.845 -0.396
C -2.572 0.943 0.317
F -1.431 1.139 -1.737
H 1.507 0.777 1.585
H 2.767 1.201 0.423
H 3.150 0.181 1.818
H 2.959 -1.198 -0.248
H 1.685 -1.622 0.897
H -0.477 -0.839 0.757
H 0.410 -1.419 -1.226
H -1.273 -1.111 -2.017
H -0.527 1.570 -0.007
H -3.270 0.218 -0.097
H -2.979 1.944 0.198
H -2.446 0.741 1.380

20
product, 49 kJ/mol relative to the reactant
C 3.109 0.470 1.237
C 2.571 -0.700 0.451
O 1.553 -0.208 -0.412
C -1.357 -0.763 -0.454
N -1.204 -1.624 -1.373
C -1.860 0.641 -0.626
C -3.065 0.932 0.237
F -2.197 0.838 -1.959
H 2.312 0.932 1.819
H 3.519 1.220 0.564
H 3.894 0.146 1.920
H 3.370 -1.165 -0.130
H 2.162 -1.457 1.126
H -1.085 -1.032 0.566
H 1.157 -0.951 -0.875
H -1.494 -1.219 -2.264
H -1.038 1.324 -0.400
H -3.880 0.256 -0.018
H -3.393 1.958 0.090
H -2.812 0.794 1.287

Changing bonds at start, saddle and product (Å; atoms numbered as listed): O3–C4 1.42, 1.84, 2.96; N5–H15 1.01, 1.31, 2.51; O3–H15 2.56, 1.24, 0.96


C=[NH2+].CC(=C=O)CF → CC1(CF)C[NH2+]C1=O ([2+2] cycloaddition)

17
reactant, positions in Å
C 0.584 -0.801 0.262
C -0.334 -1.973 0.010
C 0.518 -0.095 1.380
O 0.416 0.596 2.305
C 1.723 -0.509 -0.669
F 1.242 0.171 -1.793
H -0.788 -1.885 -0.977
H -1.123 -2.043 0.754
H 0.233 -2.904 0.034
H 2.168 -1.436 -1.027
H 2.488 0.115 -0.214
C -1.162 1.192 -0.394
N -1.014 2.276 0.277
H -0.635 1.063 -1.328
H -1.883 0.463 -0.055
H -0.375 2.997 -0.031
H -1.494 2.429 1.154

17
transition state, 7 kJ/mol above the reactant
C 0.360 -0.611 0.175
C -0.470 -1.837 -0.145
C 0.464 -0.202 1.461
O 0.447 0.326 2.472
C 1.599 -0.357 -0.672
F 1.182 -0.034 -1.945
H -0.864 -1.731 -1.155
H -1.301 -1.957 0.544
H 0.145 -2.735 -0.112
H 2.203 -1.261 -0.737
H 2.203 0.464 -0.287
C -0.949 0.972 -0.241
N -0.729 2.141 0.342
H -0.673 0.882 -1.281
H -1.809 0.414 0.099
H -0.099 2.813 -0.059
H -1.144 2.372 1.229

17
product, -65 kJ/mol relative to the reactant
C 0.132 -0.322 -0.090
C -0.477 -1.714 -0.035
C 0.474 0.266 1.262
O 1.057 0.071 2.247
C 1.349 -0.272 -1.021
F 0.868 -0.414 -2.296
H -0.735 -2.022 -1.045
H -1.375 -1.735 0.580
H 0.242 -2.422 0.373
H 2.037 -1.086 -0.801
H 1.880 0.680 -0.960
C -0.835 0.856 -0.348
N -0.445 1.561 0.937
H -0.611 1.464 -1.217
H -1.887 0.591 -0.323
H 0.082 2.426 0.818
H -1.194 1.727 1.607

Changing bonds at start, saddle and product (Å; atoms numbered as listed): C1–C12 2.73, 2.10, 1.55; C3–N13 3.03, 2.86, 1.62


Cc1ccc(C(=C=O)CCO)cc1 → Cc1ccc(C2CCOC2=O)cc1

25
reactant, positions in Å
C 0.734 1.290 0.083
C 2.221 1.053 0.009
C 0.248 2.520 0.118
O -0.240 3.573 0.165
C -0.218 0.165 0.086
C 0.242 -1.147 -0.028
C -0.649 -2.219 -0.030
C -2.019 -2.024 0.079
C -2.984 -3.175 0.079
C -2.478 -0.707 0.191
C -1.603 0.363 0.195
C 3.059 2.309 0.156
O 2.753 3.291 -0.821
H 2.467 0.563 -0.940
H 2.513 0.357 0.801
H 1.299 -1.348 -0.116
H -0.261 -3.225 -0.122
H -2.463 -4.123 -0.040
H -3.547 -3.213 1.012
H -3.706 -3.082 -0.733
H -3.542 -0.519 0.275
H -1.999 1.367 0.287
H 2.860 2.783 1.116
H 4.118 2.045 0.126
H 2.922 2.913 -1.687

25
transition state, 196 kJ/mol above the reactant
C 0.973 1.199 0.027
C 2.437 0.884 0.289
C 0.651 2.510 0.439
O -0.156 3.286 0.773
C -0.060 0.149 -0.012
C 0.284 -1.195 0.136
C -0.685 -2.192 0.048
C -2.021 -1.880 -0.179
C -3.072 -2.951 -0.250
C -2.362 -0.533 -0.321
C -1.405 0.465 -0.240
C 3.083 2.290 0.264
O 2.106 3.142 -0.334
H 2.831 0.228 -0.488
H 2.592 0.397 1.251
H 1.313 -1.474 0.318
H -0.391 -3.227 0.161
H -2.626 -3.927 -0.428
H -3.634 -3.007 0.683
H -3.782 -2.749 -1.049
H -3.394 -0.263 -0.504
H -1.701 1.499 -0.359
H 3.288 2.650 1.273
H 3.995 2.325 -0.327
H 1.461 2.185 -0.909

25
product, -126 kJ/mol relative to the reactant
C 1.098 1.201 -0.378
C 2.474 0.854 0.178
C 0.798 2.523 0.333
O -0.254 3.065 0.494
C 0.015 0.161 -0.259
C 0.302 -1.142 0.137
C -0.706 -2.099 0.224
C -2.026 -1.782 -0.077
C -3.120 -2.802 0.055
C -2.307 -0.478 -0.486
C -1.307 0.480 -0.581
C 3.071 2.235 0.396
O 1.961 3.067 0.770
H 3.076 0.240 -0.487
H 2.371 0.343 1.135
H 1.317 -1.431 0.373
H -0.456 -3.108 0.530
H -2.728 -3.812 -0.045
H -3.602 -2.728 1.030
H -3.888 -2.656 -0.704
H -3.324 -0.206 -0.737
H -1.552 1.485 -0.889
H 3.800 2.282 1.198
H 3.511 2.638 -0.518
H 1.207 1.480 -1.433

Bond lengths, start to saddle to product (Å; atoms in order): O13–H25 0.96, 1.29, 2.82; C1–H25 3.25, 1.44, 1.10; C3–O13 2.78, 1.76, 1.36